Calculated reactions, lowest barriers found (gas phase, electronic energies; products apart; closed-shell steps only; machine-learned potential)

From O=C1NC2=NC=C([SiH3])N12
  N=C=N/C=C(/[SiH3])N=C=O   barrier 1.24 ± 0.03 eV; ΔE = -0.24 ± 0.03 eV

From C=C/C(C#CO)=N/C
  C=CC(=C=CO)N=C   barrier 1.63 ± 0.02 eV; ΔE = -0.16 ± 0.02 eV

From CC[C@]12N[C@H]1C2(C)C
  CCC(=N)C=C(C)C   barrier 1.34 ± 0.03 eV; ΔE = -1.81 ± 0.03 eV
  CC[C]NC=C(C)C   barrier 1.93 ± 0.03 eV; ΔE = -0.05 ± 0.03 eV
  CCC1=NCC1(C)C   barrier 2.08 ± 0.02 eV; ΔE = -1.41 ± 0.02 eV
  CCC(C=N)=C(C)C   barrier 2.18 ± 0.09 eV; ΔE = -1.74 ± 0.03 eV
  CCC1N[C]C1(C)C   barrier 2.73 ± 0.03 eV; ΔE = 0.28 ± 0.03 eV

From CO[C@H](F)[C@@H]1C=C(C)C1=O
  CO/C(F)=C/CC(C)=C=O   barrier 3.14 ± 0.03 eV; ΔE = 0.30 ± 0.03 eV
  CO[C@H](F)C1=C[C@]2(C)O[C@H]12   barrier 3.95 ± 0.09 eV; ΔE = 2.05 ± 0.03 eV
  COC(F)C1=CC(C)=C1O   barrier 4.03 ± 0.03 eV; ΔE = 2.00 ± 0.03 eV

From CC=C=C=NC
  C=N[C]/C=C/C   barrier 2.34 ± 0.02 eV; ΔE = 0.23 ± 0.02 eV
  C=CC#CNC   barrier 2.91 ± 0.02 eV; ΔE = 0.03 ± 0.02 eV
  C=CC=C=NC   barrier 2.95 ± 0.02 eV; ΔE = -0.60 ± 0.02 eV
  C#C/C(C)=N/C   barrier 4.37 ± 0.02 eV; ΔE = -0.21 ± 0.02 eV

From CC1(CCl)C=NC(=O)C(=S)C1
  C=C(/C=N\C(=O)C(=C)S)CCl   barrier 2.39 ± 0.04 eV; ΔE = 0.60 ± 0.03 eV
  C=NC(=O)C(=S)/C=C(\C)CCl   barrier 3.17 ± 0.03 eV; ΔE = 0.71 ± 0.03 eV
  C[C@]1(CCl)C[C@@]23OC2=N[C@@H]1S3   barrier 3.30 ± 0.03 eV; ΔE = 3.20 ± 0.03 eV
  CC(C=C=S)(CCl)CN=C=O   barrier 3.45 ± 0.04 eV; ΔE = 0.18 ± 0.03 eV
  C[C@]12C=N[C@](O)(C(=S)C1)[C@H]2Cl   barrier 3.69 ± 0.09 eV; ΔE = -0.07 ± 0.03 eV
  O[C@]12C[C@](CCl)(C=N1)CC2=S   barrier 3.85 ± 0.09 eV; ΔE = -0.08 ± 0.03 eV
  OC1=N[C@H]2C[C@@]2(CCl)CC1=S   barrier 3.87 ± 0.09 eV; ΔE = 0.26 ± 0.03 eV
  OC1=C2CC(CCl)(C=N1)CS2   barrier 4.04 ± 0.04 eV; ΔE = 1.07 ± 0.03 eV

From OCN1OCC1S
  OCNOCC=S   barrier 1.45 ± 0.02 eV; ΔE = -0.08 ± 0.02 eV
  C=O.OC/N=C\S   barrier 1.82 ± 0.09 eV; ΔE = -0.99 ± 0.02 eV
  C=O.SC1CON1   barrier 2.07 ± 0.02 eV; ΔE = 1.09 ± 0.02 eV
  OCN(S)C1CO1   barrier 2.19 ± 0.02 eV; ΔE = -0.67 ± 0.02 eV
  OC/N=C(\S)CO   barrier 3.67 ± 0.02 eV; ΔE = -2.07 ± 0.02 eV

From C/C=C(\O)C(C)N
  C=CC(=O)C(C)N.[H][H]   barrier 2.81 ± 0.02 eV; ΔE = 1.25 ± 0.02 eV
  CC[C@]1(O)N[C@@H]1C   barrier 3.28 ± 0.02 eV; ΔE = 0.56 ± 0.02 eV
  CC[C@]1(O)N[C@H]1C   barrier 3.30 ± 0.02 eV; ΔE = 0.57 ± 0.02 eV
  CC=C=C(C)N.O   barrier 3.79 ± 0.02 eV; ΔE = 1.22 ± 0.02 eV
  CC=C=O.CCN   barrier 4.10 ± 0.02 eV; ΔE = 1.01 ± 0.02 eV

From C=CN1OC[C@H]2C(=C1O)[C@@H]2O
  C=C/N=C(\O)C1=CC1O.C=O   barrier 1.27 ± 0.03 eV; ΔE = -0.33 ± 0.03 eV
  C/C=N/C(O)=C1/[C@H](O)[C@H]1C=O   barrier 1.40 ± 0.10 eV; ΔE = -2.07 ± 0.03 eV
  C=CN1OC[C@@H]2[C@@H](O)[C@@H]2C1=O   barrier 1.56 ± 0.03 eV; ΔE = -1.77 ± 0.03 eV
  C=CN1OCC(C=O)C=C1O   barrier 1.96 ± 0.03 eV; ΔE = -1.53 ± 0.03 eV

From C=CC1=CCC1=O
  C=CC(=C=O)C=C   barrier 1.27 ± 0.01 eV; ΔE = 0.09 ± 0.01 eV
  O=C1CC2CC=C12   barrier 2.51 ± 0.01 eV; ΔE = 1.46 ± 0.01 eV
  C=C=C1[C@H]2C[C@@]12O   barrier 3.45 ± 0.01 eV; ΔE = 2.63 ± 0.01 eV
  C=C[C@]12C=C[C@H]1O2   barrier 3.77 ± 0.09 eV; ΔE = 2.11 ± 0.01 eV
  C=CC1=C(O)C=C1   barrier 4.05 ± 0.02 eV; ΔE = 1.99 ± 0.01 eV

From C=CCC(=C)N1C(=C)C1C
  C=CC/C(C)=N/C(=C)C=C   barrier 1.18 ± 0.03 eV; ΔE = -1.15 ± 0.03 eV
  C#CC(C)/N=C(\C)CC=C   barrier 1.94 ± 0.03 eV; ΔE = -0.34 ± 0.03 eV
  C=C=C(C)/N=C(\C)CC=C   barrier 2.46 ± 0.03 eV; ΔE = -0.56 ± 0.03 eV

From ClC[C@H]1CCC=C[C@@H]1Cl
  Cl.ClCC1C=CC=CC1   barrier 2.01 ± 0.03 eV; ΔE = 0.78 ± 0.03 eV
  Cl.ClCC1=CC=CCC1   barrier 2.25 ± 0.03 eV; ΔE = 0.71 ± 0.03 eV
  C=C/C=C/Cl.C=CCCl   barrier 2.94 ± 0.03 eV; ΔE = 2.04 ± 0.03 eV